Calculated reactions, lowest barriers found (gas phase, no zero-point energy; reactants and products apart; closed-shell steps only; from a machine-learned potential)

reactant: O=C1C=CC1.SCN1C=C1Cl
product: [O-]C1=C[C@H]([C@H]2C(Cl)=[N+]2CS)C1
barrier: 10.8 ± 0.8 kcal/mol
reaction energy: -6.6 ± 2.2 kcal/mol

reactant: C[C@H](CBr)CC[C@H](C)N
product: C=CCCC(C)CBr.N
barrier: 73.7 ± 0.6 kcal/mol
reaction energy: 16.1 ± 0.6 kcal/mol

reactant: C[C@H](CBr)CC[C@H](C)N
product: C/C=C/CC(C)CBr.N
barrier: 74.3 ± 0.7 kcal/mol
reaction energy: 13.4 ± 0.6 kcal/mol

reactant: C[C@H](CBr)CC[C@H](C)N
product: C=C(C)N.CC(C)CBr
barrier: 95.6 ± 2.1 kcal/mol
reaction energy: 16.2 ± 0.6 kcal/mol

reactant: C[C@H](CBr)CC[C@H](C)N
product: CC=N.CCC(C)CBr
barrier: 103.2 ± 0.6 kcal/mol
reaction energy: 17.9 ± 0.6 kcal/mol

reactant: CC(C)C(C)C(O)=C=CO
product: CC(C)C(C)/C(O)=C\C=O
barrier: 38.8 ± 0.4 kcal/mol
reaction energy: -27.4 ± 0.4 kcal/mol

reactant: CC(C)C(C)C(O)=C=CO
product: CC(C)C(C)C(=O)/C=C/O
barrier: 42.4 ± 0.4 kcal/mol
reaction energy: -28.0 ± 0.4 kcal/mol

reactant: CC(C)C(C)C(O)=C=CO
product: C#CC(=O)C(C)C(C)C.O
barrier: 45.9 ± 0.4 kcal/mol
reaction energy: 6.0 ± 0.4 kcal/mol

reactant: CC(C)C(C)C(O)=C=CO
product: C#C/C(O)=C(/C)C(C)C.O
barrier: 65.7 ± 0.4 kcal/mol
reaction energy: 11.7 ± 0.4 kcal/mol

reactant: CC(C)C(C)C(O)=C=CO
product: C=CC(C)C.OC#CCO
barrier: 70.9 ± 0.4 kcal/mol
reaction energy: 40.4 ± 0.4 kcal/mol

reactant: CC(C)C(C)C(O)=C=CO
product: CCC(C)C.O=CC#CO
barrier: 85.3 ± 0.4 kcal/mol
reaction energy: 27.4 ± 0.4 kcal/mol

reactant: CC(C)C(C)C(O)=C=CO
product: CCC(C)C.O=C=C=CO
barrier: 89.5 ± 0.4 kcal/mol
reaction energy: 7.8 ± 0.4 kcal/mol